Computed barriers for different R in [R]CC(N)(O)C(C)(C)C (loss of ammonia) (electronic energies, gas phase; products apart; lowest routes found; machine-learned potential, ±0.8 kcal/mol)

R = cyanomethyl: CC(C)(C)C(N)(O)CCC#N → CC(C)(C)C(=O)CCC#N.N

R,barrier / kcal/mol,reaction energy / kcal/mol
2-hydroxyethyl,35.8,4.6
amino,37.0,8.3
acetyl,37.2,9.3
dihydroxyboryl,38.9,6.4
cyanomethyl,39.1,5.1
H,39.9,5.8